Calculated reaction energies (gas phase, no zero-point energy; products apart; machine-learned potential, ±0.3 kcal/mol)

C=C=C(CC)OC=C

| product | reaction energy (kcal/mol) | kind |
|---|---|---|
| CCC#CCCC=O | -19.2 | [3,3] sigmatropic shift |
| C=C=O.CC#CCC | 1.4 | loss of ketene |
| C=C=C=CC.CC=O | 12.6 | loss of acetaldehyde |